Isomers by computed energy, kcal/mol (gas phase, no zero-point energy; best shapes found; from a machine-learned potential, ±0.5 kcal/mol)

| isomer | energy |
|---|---|
| CCC(=O)C=C=N | 0.0 |
| CCC(=O)C#CN | 15.2 |
| CCC(O)=C=C=N | 21.6 |
| C/C=C(/O)C#CN | 26.1 |